Isomers, calculated energies in kcal/mol (gas phase, electronic energies; best shapes found; ±0.6 kcal/mol)

isomer,energy
CC1[NH2+][BH-](COC=N)CC1F,0
C=C([C@@H](N)OCBF)[C@H](C)N,4
C[C@H](N)[C@]1(F)CBCO[C@@H]1N,23

---

isomer,energy
CN/C=N/NC,0
C/N=N/CNC,6
C=NNCNC,6

---

isomer,energy
NC(/C=C/C(=O)O)CF,0
NC(/C=C/F)CC(=O)O,2
O=C(O)C[C@H]1N[C@H]1CF,12
O=C(O)C[CH-]/[NH+]=C\CF,30

---

isomer,energy
C=C/C(CBr)=N/CC,0
CCN1CC=C1CBr,16
CC[NH+]1CC=C1[CH-]Br,58